Shift of a group: 4 computed examples (gas phase, no zero-point energy; closed-shell steps only)

barrier, reaction energy in eV
CC(C(=O)[O-])c1ccco1 | [CH-]=COC1=COC(=O)C1C | 3.86 ± 0.02 | +3.25 ± 0.02
N#Cc1ccc(CCC(=O)[O-])cc1 | N#C/[C-]=C/C=C1\C=COC(=O)CC1 | 4.73 ± 0.04 | +3.23 ± 0.04
O=C([O-])CCc1ccco1 | O=C1CC/C([O-])=C/C=C\O1 | 3.47 ± 0.02 | +1.77 ± 0.02
NC(=O)/C(F)=C\C1=CS1 | [NH2+]=c1occ([S-])cc1F | 0.61 ± 0.03 | -0.60 ± 0.03